Isomers by computed energy, kcal/mol (gas phase, no zero-point energy; best shapes found; machine-learned potential)

| isomer | energy |
|---|---|
| CCCC1CP1 | 0.0 |
| CCCCC=P | 3.8 ± 0.4 |
| CCC/C=C/P | 4.3 ± 0.4 |
| PCC1CCC1 | 8.4 ± 0.4 |

---

| isomer | energy |
|---|---|
| COC(=O)C1C=CNC=C1 | 0.0 |
| COC(=O)[C@H]1[C@H]2C=NC[C@H]21 | 11.9 ± 0.7 |
| CO/C([O-])=C1\C=C[NH+]=CC1 | 16.5 ± 0.7 |
| COC(O)=C1C=CNC=C1 | 17.9 ± 0.7 |

---

| isomer | energy |
|---|---|
| C=C(CO)N(C)N | 0.0 |
| C=C(COC)NN | 6.4 ± 0.5 |
| C/C(CO)=[N+](/C)[NH-] | 10.4 ± 0.5 |
| C=C([CH-]O)[NH+](C)N | 56.6 ± 0.5 |

---

| isomer | energy |
|---|---|
| FC(F)(F)C1C=CNC=C1 | 0.0 |
| FC(F)(F)[C@H]1[C@H]2C=NC[C@H]21 | 17.1 ± 0.7 |
| FC(F)(F)C1=C[CH-][NH+]=CC1 | 24.6 ± 0.7 |

---

| isomer | energy |
|---|---|
| C/C(O)=C1\PCCS1 | 0.0 |
| CCPC(=S)C(C)=O | 11.7 ± 0.6 |
| C=CPC(=S)C(C)O | 25.0 ± 0.6 |
| C/C(O)=C1\[P-]CC[SH+]1 | 56.7 ± 0.6 |

---

| isomer | energy |
|---|---|
| CC(C)C1(CBr)CN(C)C1=O | 0.0 |
| CC(C)/C(=C/Br)C(=O)N(C)C | 5.3 ± 0.8 |
| C[C@H]1C[C@@H](Br)/C1=C(\O)N(C)C | 29.2 ± 0.8 |

---

| isomer | energy |
|---|---|
| C=C[C@]1(N)CCC[C@]1(C)OC | 0.0 |
| C=CC(N)(CCC)C(=C)OC | 13.7 ± 0.8 |
| C=C(OC)[C@]1(CCC)N[C@H]1C | 21.2 ± 0.8 |

---

| isomer | energy |
|---|---|
| O=C(O)C1C=CNC=C1 | 0.0 |
| O=C(O)[C@H]1[C@H]2C=NC[C@H]21 | 12.4 ± 0.6 |
| [O-]/C(O)=C1/C=C[NH+]=CC1 | 15.8 ± 0.6 |

---

| isomer | energy |
|---|---|
| N=C1NC(=O)CC1F | 0.0 |
| [O-]/[NH+]=C1/N=CCC1F | 67.4 ± 2.1 |
| [O-]/[NH+]=C1\N=CCC1F | 72.0 ± 2.1 |
| F[C@H]1C[C@H]2N=C1NO2 | 145.4 ± 2.1 |

---

| isomer | energy |
|---|---|
| NOC1CC(Cl)=CO1 | 0.0 |
| C/C(ON)=C(/Cl)C=O | 1.6 ± 0.6 |
| C=C(ON)C(Cl)C=O | 7.5 ± 0.6 |
| NOC1COC=C1Cl | 7.6 ± 0.6 |